Easiest reactions found, calculated (gas phase, no zero-point energy; relative to separate molecules; machine-learned potential, ±0.03 eV)

reaction, barrier, reaction energy (eV)
C1=NPCO1.CC1(N)CS1>>CC1(N)CS/C=N\PCO1,1.68,-0.36